Calculated relative energies of isomers, kJ/mol (gas phase, no zero-point energy; best shapes found; machine-learned potential, ±3 kJ/mol)

isomer,energy
CB(C=C=S)CC(C)C,0
CB(C#CS)CC(C)C,56
C/B=C1/C[C@H](C)C[C@@H]1S,85